Computed reactions, easiest found (gas phase, no zero-point energy; products apart; closed-shell steps only)

Start: CCO/N=C(\F)C(=O)N=O

| product | barrier (kcal/mol) | reaction energy (kcal/mol) |
|---|---|---|
| C=C.O=NC(=O)C(F)N=O | 65 ± 2 | 41 ± 2 |

Start: C[Si]1=[S+]C(Cl)C=[BH-]1

| product | barrier (kcal/mol) | reaction energy (kcal/mol) |
|---|---|---|
| C[Si](=S)B/C=C/Cl | 16 ± 1 | -2 ± 1 |
| C[Si]1(Cl)BC=CS1 | 20 ± 1 | -51 ± 1 |